Loss of methanethiol: 6 computed examples (gas phase, no zero-point energy; products apart; closed-shell steps only; machine-learned potential, ±0.6 kcal/mol)

reaction energy, barrier in kcal/mol
CN(C)C(S)S>>C/N=C\S.CS  10.4  85.8
CS/C(C)=C(/N)CC(C)C>>C=C=C(N)CC(C)C.CS  40.0  88.3
CSC(O)(CO)CO>>CS.O=C(CO)CO  11.2  52.3
CSC(S)(Br)C(C)(C)O>>CC(C)(O)C(=S)Br.CS  16.8  34.8
CCC(N)(CS)CCO>>CCC(=N)CCO.CS  12.9  88.5
CS[C@](N)(F)[C@@H](F)C=N>>CS.N=CC(F)C(=N)F  19.8  60.2